Calculated start, saddle point and product (electronic energies, gas phase; machine-learned potential, ±0.8 kcal/mol)

CS.[S-]COc1ccccc1 → CSCOc1ccccc1.[SH-]

22
reactant, positions in Å
C 0.434 -1.800 0.042
S 0.394 -1.882 -1.744
O -0.850 -1.573 0.687
C -1.382 -0.340 0.622
C -0.746 0.776 0.071
C -1.381 2.014 0.111
C -2.643 2.166 0.677
C -3.278 1.046 1.211
C -2.657 -0.193 1.184
H 0.743 -2.749 0.474
H 1.119 -1.019 0.394
H 1.747 -0.285 -1.902
H 0.219 0.682 -0.401
H -0.877 2.869 -0.320
H -3.124 3.134 0.694
H -4.263 1.139 1.649
H -3.138 -1.071 1.590
C 3.857 -0.753 -0.958
S 2.845 0.562 -1.690
H 4.065 -0.544 0.089
H 4.795 -0.856 -1.497
H 3.290 -1.680 -1.039

22
transition state, 65.0 kcal/mol above the reactant
C 0.980 -0.825 0.654
S 0.468 -1.781 -1.696
O -0.405 -1.021 0.827
C -1.201 0.038 0.566
C -0.784 1.139 -0.182
C -1.672 2.189 -0.392
C -2.963 2.156 0.125
C -3.372 1.043 0.857
C -2.499 -0.013 1.077
H 1.493 -1.719 0.971
H 1.236 0.081 1.186
H 1.464 -1.187 -2.368
H 0.205 1.142 -0.621
H -1.350 3.038 -0.980
H -3.644 2.977 -0.046
H -4.374 0.997 1.262
H -2.800 -0.885 1.641
C 3.733 -1.671 -0.595
S 3.069 -0.004 -0.391
H 4.154 -2.052 0.337
H 4.510 -1.681 -1.360
H 2.916 -2.320 -0.925

22
product, 8.6 kcal/mol relative to the reactant
C 1.423 -0.453 1.037
S 2.529 -3.973 -3.995
O 0.028 -0.529 1.314
C -0.745 0.551 1.029
C -0.275 1.752 0.501
C -1.167 2.800 0.289
C -2.515 2.668 0.587
C -2.978 1.459 1.102
C -2.103 0.408 1.321
H 1.848 -1.296 1.576
H 1.835 0.476 1.437
H 3.210 -3.290 -4.928
H 0.760 1.872 0.225
H -0.795 3.725 -0.129
H -3.198 3.487 0.412
H -4.028 1.332 1.331
H -2.446 -0.538 1.715
C 1.521 -2.301 -0.990
S 1.879 -0.562 -0.690
H 2.107 -2.920 -0.313
H 1.823 -2.535 -2.018
H 0.458 -2.492 -0.865

Bond lengths, start to saddle to product (Å; atoms in order): C1–S2 1.79, 2.59, 6.24; H12–S19 1.40, 2.81, 5.21; C1–S19 3.79, 2.48, 1.79; S2–H12 2.10, 1.34, 1.34